Easiest reactions found, calculated (gas phase, electronic energies; relative to separate molecules; closed-shell steps only)

Reactions of C=C(O)C(=N)C1CC1
  C=C([O-])C(=[NH2+])C1CC1   barrier 0.81 ± 0.03 eV; energy change 0.79 ± 0.03 eV  ([1,4] hydrogen shift)
  C=C(O)C(=N)/C=C/C   barrier 2.97 ± 0.09 eV; energy change -0.35 ± 0.02 eV
  CC1(O)N=C1C1CC1   barrier 3.10 ± 0.09 eV; energy change 0.98 ± 0.02 eV
  C=C(O)C(N)=C1CC1   barrier 3.44 ± 0.02 eV; energy change 0.77 ± 0.02 eV  ([1,3] hydrogen shift)

---

Reactions of C[C@H]1SC=C(OO)C[C@H]1C=O
  C=C[C@H](C=O)C[C@H](C=S)OO   barrier 2.83 ± 0.03 eV; energy change 1.14 ± 0.03 eV

---

Reactions of CC/C=C\N=N.O/C=C/C1=CC1
  CC[C@H]1C=NN[C@@H]2C[C@@]21/C=C/O   barrier 1.27 ± 0.04 eV; energy change -2.69 ± 0.04 eV  ([4+2] cycloaddition)

---

Reactions of CC/C(=C/O)C(=S)S
  CCC(C=O)=C(S)S   barrier 0.32 ± 0.02 eV; energy change 0.24 ± 0.02 eV  ([1,5] hydrogen shift)
  CC/C(C=O)=C(\[S-])[SH2+]   barrier 1.73 ± 0.03 eV; energy change 1.59 ± 0.02 eV  ([1,5] hydrogen shift)